Calculated relative energies of isomers, kcal/mol (electronic energies, gas phase; best shapes found; from a machine-learned potential, ±0.8 kcal/mol)

O=C=C1CC(Cl)C1  0.0
O=C(Cl)[C@@]12C[C@@H]1C2  2.5
O=C=C1CC1CCl  8.5
ClC1CC#COC1  55.8

---

C=C1C2(CC2)O[SiH2]C1(C)CC  0.0
C=C1[C@H](C)[C@H](C)[C@H]2C[C@@]12O[SiH3]  1.4
C=C(/C(C)=C\C)C1(O[SiH3])CC1  18.6
C=C/C(C)=C(\C)C1(O[SiH3])CC1  18.7
C=C(CC)C(=C)C1(O[SiH3])CC1  18.9